Isomers by computed energy, kcal/mol (gas phase, electronic energies; best shapes found; machine-learned potential, ±0.5 kcal/mol)

| isomer | energy |
|---|---|
| CC1=CC(Br)OC1 | 0.0 |
| CC1=C(CBr)OC1 | 26.1 |
| CC1(/C=C\Br)CO1 | 26.6 |
| C#CC(C)(Br)CO | 27.7 |
| CC(=C=CBr)CO | 28.7 |